Isomers by computed energy, kJ/mol (gas phase, electronic energies; best shapes found; ±2 kJ/mol)

NC(N)(C=O)C1=NCOC1O < NC(N)(C=O)C1=COCN1O < CO/C=C(\N=O)C(N)(N)C=O < N[C@@]1(C2=COCN2O)N[C@@H]1O < NC([NH3+])([C-]=O)C1=COCN1O
0, 184, 255, 257, 431

---

CC/C=C(/C=N)NC < CCC/C(C=N)=N/C < C=[NH+][C-](C=N)CCC
0, 12, 72

---

C=C(F)C(C)=C=NC < C/C(F)=C(/C)C1=NC1 < C=N[C]/C(C)=C(\C)F < C/C(=C1C=N/1)C(C)F < C/C(=C1C=N\1)C(C)F
0, 17, 66, 91, 92

---

C=C1CC=C1NCC < C=C=C(C=C)NCC < C=C1/C(=N\CC)C1C
0, 32, 85

---

C[C@@]12CO[C@@H](C1)SC2 < CC1(CO)C=CSC1 < CC1(CS)C=COC1 < CC1(C=S)CCOC1
0, 24, 59, 72

---

O=C=C1CCN=C1N=O < C=[N+]1CON=C1C#C[O-] < O=C=C=C(N=O)N1CC1
0, 153, 190